Computed reactions, easiest found (gas phase, electronic energies; relative to separate molecules; closed-shell steps only; machine-learned potential, ±3 kJ/mol)

reaction, reaction energy, barrier (kJ/mol)
C=CC(=C)C.COCCN>>C=C(C)CCC(CN)OC,-90,348